Isomers, calculated energies in kJ/mol (electronic energies, gas phase; best shapes found; from a machine-learned potential, ±2 kJ/mol)

isomer,energy
NC(=S)C1=CCCC1,0
C=C=C(CC)C(N)=S,113
C=CC1(CC)SC1=N,139
C=C=C(CC)C(=N)S,160
C#C/C(CC)=C(/N)S,182
C#C/C(CC)=C(\[NH3+])[S-],244